Calculated reactions, lowest barriers found (gas phase, electronic energies; products apart; machine-learned potential)

{"reactant": "C=CC/N=C(\\C)OCl", "reactions_kcal_mol": [{"product": "C=C(OCl)N1CC1C", "barrier": 50.5, "reaction_energy": 19.8, "error": 0.6}]}


{"reactant": "CC/C(=N/CO)NO", "reactions_kcal_mol": [{"product": "C=N/C(CC)=N/O.O", "barrier": 27.7, "reaction_energy": 7.2, "error": 0.6, "type": "loss of water"}, {"product": "CC/C(NCO)=[NH+]/[O-]", "barrier": 45.8, "reaction_energy": -2.7, "error": 0.6}, {"product": "CCC(=N)/N=C/O.O", "barrier": 55.4, "reaction_energy": -35.7, "error": 2.2, "type": "loss of water"}, {"product": "C/C=C(/NO)NCO", "barrier": 71.9, "reaction_energy": 6.8, "error": 0.6, "type": "[1,3] hydrogen shift"}]}


{"reactant": "CC1=CO[C@@H](Cl)C(=C=S)[C@H]1N", "reactions_kcal_mol": [{"product": "C/C(C=N)=C/OC(Cl)C#CS", "barrier": 40.6, "reaction_energy": 33.6, "error": 0.8}, {"product": "C[C@@]1(C=O)C(=S)/C(=C\\Cl)[C@H]1N", "barrier": 47.7, "reaction_energy": 3.9, "error": 2.1, "type": "[3,3] sigmatropic shift"}, {"product": "CC1=COC(Cl)C(C=S)=C1N", "barrier": 49.9, "reaction_energy": -26.3, "error": 0.8, "type": "[1,3] hydrogen shift"}, {"product": "C=C1C=[O+][C@@H](Cl)/C(=C\\[S-])[C@H]1N", "barrier": 69.0, "reaction_energy": 36.4, "error": 2.2, "type": "[1,5] hydrogen shift"}]}


{"reactant": "CC(C)C(S)(CO)SCN", "reactions_kcal_mol": [{"product": "CC(C)C(=S)CO.NCS", "barrier": 35.8, "reaction_energy": 18.3, "error": 0.7}, {"product": "CCC.NCSC(=S)CO", "barrier": 72.5, "reaction_energy": 12.2, "error": 0.7}]}